BrCc1cccs1 with 10 partners: lowest computed barriers found (gas phase, electronic energies; relative to separate molecules; from a machine-learned potential, ±0.7 kcal/mol)

| partner | products | barrier (kcal/mol) | reaction energy (kcal/mol) |
|---|---|---|---|
| borane | BC1(CBr)CC=CS1 | 2.3 | -12.1 |
| cyclopentadiene | BrCC1=C[C@@H]2[C@H](S1)[C@H]1C=C[C@@H]2C1 | 25.3 | -12.1 |
| hydroxyborane | OB[C@@H]1C=CS[C@H]1CBr | 29.2 | -13.0 |
| furan | BrC[C@@]12SC=C[C@@H]1[C@H]1C=C[C@@H]2O1 | 32.6 | 5.0 |
| methylborane | C[BH-]1C2C=CC(CBr)[S+]12 | 33.9 | -20.9 |
| methyl vinyl ether | CO[C@@H]1C[C@]2(CBr)C=C[C@H]1S2 | 33.9 | -6.9 |
| pyrrole | BrCC1=C[C@@H]2[C@H](S1)[C@H]1C=C[C@@H]2N1 | 34.4 | 12.0 |
| vinyl alcohol | O=CC[C@@H]1C=CS[C@H]1CBr | 35.9 | -10.6 |
| hydrogen cyanide | BrC[C@@]12C=C[C@@H](C=N1)S2 | 40.3 | 17.4 |
| formic acid | O=CO[C@@H]1C=CS[C@H]1CBr | 43.0 | 5.1 |